Easiest reactions found, calculated (gas phase, electronic energies; relative to separate molecules; ±0.7 kcal/mol)

Reactant: CSC(=O)CNC(C)=O.O
Product: CSC(O)(O)CNC(C)=O
Barrier: 36.9 kcal/mol
Reaction energy: -2.2 kcal/mol

Reactant: CSC(=O)CNC(C)=O.O
Product: CSC(=O)CNC(C)(O)O
Barrier: 42.8 kcal/mol
Reaction energy: 6.1 kcal/mol